Calculated reactions, lowest barriers found (gas phase, no zero-point energy; reactants and products apart; closed-shell steps only)

Reactions of CNC.O=[N+]([O-])c1ccc[nH]1
- CN(C)[N+]([O-])(O)c1ccc[nH]1: energy change 24.8 ± 0.8 kcal/mol   barrier 42.7 ± 0.8 kcal/mol  (addition)
- C[NH+](C)[O-].O=Nc1ccc[nH]1: energy change 35.5 ± 0.8 kcal/mol   barrier 64.6 ± 0.8 kcal/mol  (substitution at oxygen)
Reactions of CCN(C)C(NOC)N(C)C
- CCN(C)/C=N/OC.CNC: energy change 3.1 ± 0.8 kcal/mol   barrier 50.5 ± 0.8 kcal/mol  (loss of dimethylamine)
- CCN(C)C(=N)N(C)C.CO: energy change -36.8 ± 0.8 kcal/mol   barrier 59.5 ± 0.8 kcal/mol  (loss of methanol)
Reactions of Fc1ccc(-c2ccc[nH]2)cc1.O=CO
- Fc1ccc(C2=NC=CC2)cc1.O=CO: energy change 13.5 ± 1.1 kcal/mol   barrier 27.9 ± 1.1 kcal/mol
- O=C(O)C1(c2ccc(F)cc2)C=CCN1: energy change 3.7 ± 1.1 kcal/mol   barrier 51.1 ± 1.1 kcal/mol  (addition)
- O=C(O)[C@H]1C=C[C@H](c2ccc(F)cc2)N1: energy change 1.8 ± 1.1 kcal/mol   barrier 51.7 ± 1.1 kcal/mol  (addition)
Reactions of Fc1ccc[nH]1.O=CO
- O=COC1C=C(F)NC1: energy change 3.1 ± 0.6 kcal/mol   barrier 30.7 ± 0.6 kcal/mol  (addition)
- O=COC1CC=C(F)N1: energy change 1.1 ± 0.6 kcal/mol   barrier 32.5 ± 0.6 kcal/mol  (addition)
- O=CO[C@H]1C=CN[C@@H]1F: energy change 0.5 ± 0.6 kcal/mol   barrier 39.2 ± 0.6 kcal/mol  (addition)
- OC(O)C1C=CN=C1F: energy change 8.0 ± 0.6 kcal/mol   barrier 41.4 ± 0.7 kcal/mol  (addition)
- O=C(O)[C@H]1C=C[C@H](F)N1: energy change -12.1 ± 0.6 kcal/mol   barrier 48.7 ± 0.7 kcal/mol  (addition)
Reactions of CC(=O)c1ccc[nH]1.Cl
- C/C(O)=C1\NC=CC1Cl: energy change 20.0 ± 0.6 kcal/mol   barrier 22.6 ± 0.6 kcal/mol  (addition)
- CC(O)(Cl)c1ccc[nH]1: energy change -1.2 ± 0.6 kcal/mol   barrier 23.8 ± 0.6 kcal/mol  (addition)
- CC(=O)C1=NCC=C1.Cl: energy change 19.8 ± 0.6 kcal/mol   barrier 27.9 ± 0.6 kcal/mol
- CC(=O)[C@H]1C=C[C@H](Cl)N1: energy change 13.9 ± 0.6 kcal/mol   barrier 33.2 ± 0.6 kcal/mol  (addition)
- CC(=O)C1(Cl)CC=CN1: energy change 12.2 ± 0.6 kcal/mol   barrier 34.0 ± 0.6 kcal/mol  (addition)
- CC(=O)C1=CCC(Cl)N1: energy change 6.4 ± 0.6 kcal/mol   barrier 35.2 ± 0.6 kcal/mol  (addition)
Reactions of CC(=O)SCC(=O)O
- CC(=O)SC=C(O)O: energy change 19.0 ± 0.6 kcal/mol   barrier 37.9 ± 0.6 kcal/mol
- C=C1OC(O)(O)CS1: energy change 24.3 ± 0.6 kcal/mol   barrier 57.1 ± 0.6 kcal/mol
- C=C=O.O=C(O)CS: energy change 35.3 ± 0.6 kcal/mol   barrier 67.5 ± 0.6 kcal/mol  (loss of ketene)
- C=C(O)SCC(=O)O: energy change 17.6 ± 0.6 kcal/mol   barrier 72.0 ± 0.6 kcal/mol  ([1,3] hydrogen shift)
- CC(=O)SC=C=O.O: energy change 39.7 ± 0.6 kcal/mol   barrier 75.1 ± 0.6 kcal/mol  (loss of water)
- CSC(C)=O.O=C=O: energy change -7.2 ± 0.6 kcal/mol   barrier 75.3 ± 0.6 kcal/mol  (loss of carbon dioxide)
Reactions of CP(C)CSC(=O)CBr
- CP(C)COC(=S)CBr: energy change 14.8 ± 0.6 kcal/mol   barrier 60.6 ± 0.7 kcal/mol  ([1,3] shift of a group)
- CP(C)CS.O=C=CBr: energy change 40.1 ± 0.6 kcal/mol   barrier 64.6 ± 0.6 kcal/mol
- CP(C)CSCC(=O)Br: energy change 2.0 ± 0.6 kcal/mol   barrier 67.9 ± 0.7 kcal/mol
- CP(C)CS/C(O)=C\Br: energy change 18.5 ± 0.6 kcal/mol   barrier 68.4 ± 0.6 kcal/mol  ([1,3] hydrogen shift)
- CP(C)CS/C(O)=C/Br: energy change 16.1 ± 0.6 kcal/mol   barrier 70.7 ± 0.6 kcal/mol  ([1,3] hydrogen shift)
- CCP(C)SC(=O)CBr: energy change -8.4 ± 0.6 kcal/mol   barrier 73.4 ± 0.6 kcal/mol
Reactions of CC#C/C(CO)=C(/C)N
- CC=C=C(CO)C(C)=N: energy change -2.1 ± 0.6 kcal/mol   barrier 44.4 ± 0.6 kcal/mol  ([1,5] hydrogen shift)
- C=C(N)C(=C)C#CC.O: energy change 14.1 ± 0.6 kcal/mol   barrier 57.7 ± 0.7 kcal/mol  (loss of water)
- C=O.CC#C/C=C(/C)N: energy change 18.3 ± 0.6 kcal/mol   barrier 64.3 ± 0.6 kcal/mol  (loss of formaldehyde)
- CC#C[C@]1([C@@H](C)N)CO1: energy change 19.6 ± 0.6 kcal/mol   barrier 80.5 ± 0.6 kcal/mol
Reactions of C[C@H]1CC[C@@H]1C(C)(C)O
- C=C(C)[C@H]1CC[C@@H]1C.O: energy change 15.4 ± 0.4 kcal/mol   barrier 68.6 ± 0.4 kcal/mol  (loss of water)
- C=CC.C=CC(C)(C)O: energy change 23.0 ± 0.4 kcal/mol   barrier 68.8 ± 2.0 kcal/mol  (retro-[2+2] cycloaddition)
- C=CCCCC(C)(C)O: energy change -0.1 ± 0.4 kcal/mol   barrier 69.1 ± 2.0 kcal/mol
- C/C=C/C(C)(C)O.C=C: energy change 23.4 ± 0.4 kcal/mol   barrier 69.1 ± 2.0 kcal/mol  (retro-[2+2] cycloaddition)
- CC(C)=C1CCC1C.O: energy change 14.8 ± 0.4 kcal/mol   barrier 70.8 ± 0.4 kcal/mol  (loss of water)
- C.CC(=O)[C@H]1CC[C@@H]1C: energy change 7.9 ± 0.4 kcal/mol   barrier 87.9 ± 0.4 kcal/mol  (loss of methane)
- CC(C)=O.CC1CCC1: energy change 12.7 ± 0.4 kcal/mol   barrier 89.4 ± 0.4 kcal/mol  (loss of acetone)
Reactions of BO.CC(C)(C)c1ccc[nH]1
- CC(C)(C)[C@H]1C=C[C@H](BO)N1: energy change -6.5 ± 0.8 kcal/mol   barrier 32.8 ± 0.8 kcal/mol  (addition)
- BO[C@H]1C=C[C@H](C(C)(C)C)N1: energy change 9.0 ± 0.8 kcal/mol   barrier 44.3 ± 0.8 kcal/mol  (addition)
- CC(C)(C)C1C=CC[NH+]1B[O-]: energy change -5.8 ± 0.8 kcal/mol   barrier 47.8 ± 0.8 kcal/mol
Reactions of COc1ccc[nH]1.c1ccoc1
- CO[C@]12C=C[C@H](N1)[C@H]1OC=C[C@H]12: energy change 7.3 ± 0.8 kcal/mol   barrier 34.0 ± 0.9 kcal/mol  ([4+2] cycloaddition)
- COC1=C[C@H]([C@H]2C=COC2)C=N1: energy change 5.6 ± 0.8 kcal/mol   barrier 48.5 ± 0.9 kcal/mol  (addition)
- CO[C@H]1C=C[C@H](c2ccoc2)N1: energy change -0.5 ± 0.8 kcal/mol   barrier 64.1 ± 0.9 kcal/mol  (addition)
Reactions of OC(OF)C1=COC1
- C=C(C=O)C(O)OF: energy change -27.0 ± 0.6 kcal/mol   barrier 30.7 ± 0.6 kcal/mol  (ring opening)
- FC1=COC1.O=CO: energy change -68.0 ± 0.6 kcal/mol   barrier 39.8 ± 2.1 kcal/mol  (loss of formic acid)
- F.O=C(O)C1=COC1: energy change -94.9 ± 0.6 kcal/mol   barrier 42.4 ± 2.1 kcal/mol  (loss of hydrogen fluoride)